Isomers by computed energy, kcal/mol (electronic energies, gas phase; best shapes found; machine-learned potential)

CC(C)=C(OCO)C(O)=S < CC1(C)OCO/C1=C(\O)S < C=C(C)/C(OCO)=C(/O)S
0.0, 1.2 ± 0.7, 14.2 ± 0.7

CNNC#CC(=O)CN < CNN=C=C=C(O)CN < C/N=[NH+]\[C-]=C\C(=O)CN < C/[NH+]=N\C=C=C([O-])CN
0.0, 4.5 ± 0.6, 11.4 ± 0.7, 28.8 ± 2.1

N/C=C/C=C(O)O < N=C/C=C/C(O)O < N=CC[C@@H]1O[C@@H]1O < OC(O)C1C=CN1
0.0, 2.0 ± 0.5, 16.3 ± 0.5, 19.1 ± 0.5

CCC(=N)C(C)(Cl)CN < C=C(CN)C(N)(Cl)CC < C[C@@]1(CN)CC[C@]1(N)Cl < C=C(CN)C(C)(N)CCl
0.0, 3.8 ± 0.6, 4.1 ± 0.6, 9.1 ± 0.6

O=CC/C=C/C(=O)O < O=C(O)/C=C/C1CO1 < O=C(O)C=C=CCO < OC1=C[C@@H]([C@@H]2CO2)O1 < OC(O)=C=CC1CO1 < OC(O)=C[C@H]1[C@H]2O[C@@H]12
0.0, 20.7 ± 0.3, 22.4 ± 0.3, 63.0 ± 0.3, 65.6 ± 0.3, 76.0 ± 0.3

O=C1COC(=O)C1 < O=C1C=C(O)OC1 < O=C=CC(=O)CO < O=C1CC(=O)C1O < O=C1C=C(CO)O1 < O=C=CC1(O)CO1 < O=C/C=C1/OC1O
0.0, 9.4 ± 0.3, 20.9 ± 0.3, 34.2 ± 0.3, 40.0 ± 0.3, 47.8 ± 0.3, 51.2 ± 0.3